Retro-[2+2] cycloaddition, calculated barrier and reaction energy (gas phase, electronic energies; products apart; closed-shell steps only; from a machine-learned potential)

barrier, reaction energy in kcal/mol
O=CC1OOC1=O → O=C=O.O=CC=O: 24.1 ± 2.0, -79.9 ± 0.3
C=C(C)C1NCN1C → C=C(C)C=N.C=NC: 41.5 ± 2.1, 2.0 ± 0.6
CC(N)C1=NCC1 → C=C.CC(N)C#N: 54.5 ± 2.1, 1.2 ± 0.5
C[C@@]1(F)CO[C@@]1(F)Cl → C=C(C)F.O=C(F)Cl: 60.5 ± 0.6, -1.8 ± 0.6
CC[C@@H](C)[C@H]1C=CO1 → C#C.CCC(C)C=O: 66.4 ± 0.3, 16.5 ± 0.3
C[C@@]1(F)CO[C@@]1(F)Cl → C/C(F)=C(/F)Cl.C=O: 75.3 ± 2.1, 27.1 ± 0.6